Calculated barriers (gas phase, electronic energies; relative to separate molecules; closed-shell steps only; machine-learned potential)

reactant: C[CH:3](C)N1C=CS1.O=C(O)/[CH:1]=C/[SH:2]
product: C[C:3](C)(N1C=CS1)[CH:1]([CH-][SH2+:2])C(=O)O
bonds: broken C3-H4; formed C1-C3, S2-H4
barrier: 85.6 ± 0.9 kcal/mol

reactant: N[C@H:1]1[C@H]2O[C@:2]21C(F)=S
product: [NH2+]=[CH:1]C1O/[C:2]1=C(\F)[S-]
bonds: broken C1-C2
barrier: 15.1 ± 0.6 kcal/mol

reactant: N[C@H:1]1[C@H:2]2[O:3][C@@:4]12C(F)=S
product: N/[CH:1]=[CH:2]/[C:4](C(F)=S)=[O:3]
bonds: broken C1-C4, C2-O3
barrier: 18.9 ± 2.1 kcal/mol

reactant: N[C@H:1]1[C@H:2]2[O:3][C@@:4]12C(F)=S
product: N/[CH:1]=[C:4](\C(F)=S)[CH:2]=[O:3]
bonds: broken C1-C2, O3-C4
barrier: 20.0 ± 0.6 kcal/mol

reactant: N[C@H:1]1[C@H:2]2O[C@@:3]12C(F)=[S:4]
product: N/[CH:1]=[C:2]1\O\[C:3]1=C(/F)[SH:4]
bonds: broken C1-C3, C2-H5; formed S4-H5
barrier: 48.5 ± 0.6 kcal/mol